Isomers by computed energy, kcal/mol (gas phase, no zero-point energy; best shapes found; ±0.6 kcal/mol)

CCC(O)(C=O)CC#N < CCC(O)C(=O)CC#N < N#CCC(=O)CCCO < N#CCC(O)CCC=O < N#CC[C@@]1(O)CC[C@H]1O
0.0, 0.5, 2.2, 3.7, 10.9

CC(=S)N[C@H](CP)[C@H](Cl)CCl < CC(=S)[C@@](Cl)(CCl)[C@H](N)CP < C[C@@]1(S)N[C@H](CP)[C@]1(Cl)CCl < C[C@@]1([S-])[NH2+][C@H](CP)[C@]1(Cl)CCl
0.0, 13.3, 19.3, 32.8